Calculated start, saddle point and product (gas phase, no zero-point energy; ±0.8 kcal/mol)

C=N[C@](C)(/C(C)=N/C)[C@@H](C)F → C#N.CN/C(C)=C(/C)C(C)F (loss of hydrogen cyanide)

Start (Å)
C 2.346 -0.899 0.645
N 1.857 -0.787 -0.521
C 0.389 -0.541 -0.618
C 0.085 -0.328 -2.097
C 0.069 0.702 0.198
C 0.606 2.005 -0.334
N -0.579 0.570 1.287
C -0.853 1.761 2.079
C -0.355 -1.772 -0.079
C -1.844 -1.793 -0.324
F 0.186 -2.895 -0.712
H 3.409 -1.094 0.738
H 1.761 -0.812 1.564
H 0.767 0.405 -2.519
H -0.939 0.013 -2.249
H 0.232 -1.266 -2.628
H 1.468 1.835 -0.974
H 0.898 2.669 0.477
H -0.159 2.515 -0.924
H 0.064 2.156 2.524
H -1.530 1.495 2.887
H -1.310 2.557 1.489
H -0.142 -1.876 0.982
H -2.261 -2.701 0.107
H -2.317 -0.933 0.142
H -2.055 -1.797 -1.392

Saddle point (Å), 43 kcal/mol above the start
C 2.074 -0.938 0.947
N 1.895 -0.995 -0.254
C 0.093 -0.472 -0.736
C 0.237 -0.327 -2.222
C -0.017 0.670 0.077
C 0.279 2.032 -0.475
N -0.042 0.421 1.402
C 0.076 1.538 2.335
C -0.631 -1.723 -0.273
C -2.128 -1.621 -0.465
F -0.176 -2.814 -1.010
H 2.943 -1.260 1.505
H 0.866 -0.312 1.566
H 1.008 0.403 -2.464
H -0.699 -0.008 -2.684
H 0.531 -1.280 -2.653
H 1.360 2.170 -0.573
H -0.101 2.819 0.171
H -0.163 2.156 -1.461
H 0.947 2.172 2.157
H 0.140 1.132 3.341
H -0.819 2.156 2.277
H -0.395 -1.931 0.768
H -2.598 -2.561 -0.184
H -2.522 -0.825 0.162
H -2.368 -1.409 -1.506

Product (Å), -1 kcal/mol from the start
C 2.799 -0.793 0.755
N 3.290 -0.024 1.460
C -0.281 -0.356 -0.713
C -0.239 -0.357 -2.224
C -0.252 0.785 0.012
C -0.144 2.131 -0.642
N -0.403 0.843 1.400
C 0.317 1.865 2.151
C -0.397 -1.699 -0.075
C -1.696 -2.422 -0.345
F 0.653 -2.523 -0.571
H 2.316 -1.500 0.110
H -0.338 -0.054 1.850
H 0.653 0.138 -2.607
H -1.107 0.134 -2.667
H -0.212 -1.379 -2.598
H 0.809 2.602 -0.402
H -0.937 2.789 -0.287
H -0.220 2.052 -1.720
H 1.399 1.824 2.009
H 0.101 1.721 3.207
H -0.038 2.855 1.875
H -0.220 -1.659 1.000
H -1.664 -3.429 0.065
H -2.512 -1.873 0.123
H -1.887 -2.482 -1.415

Bond lengths, start to saddle to product (Å; atoms in order): C1-H13 1.09, 1.49, 3.40; N2-C3 1.49, 1.94, 4.19; N7-H13 2.73, 1.18, 1.01


C=CCC(=C=S)CO → OC[C@]12C[C@H]1CC2=S

Start (Å)
C 0.136 -0.713 2.746
C 0.576 -0.039 1.685
C -0.295 0.408 0.556
C 0.051 -0.238 -0.769
C 0.784 -1.325 -0.851
S 1.653 -2.615 -0.948
C -0.466 0.406 -2.021
O 0.152 1.684 -2.139
H 0.806 -1.017 3.536
H -0.908 -0.978 2.847
H 1.630 0.204 1.604
H -1.344 0.203 0.790
H -0.198 1.487 0.413
H -0.243 -0.221 -2.886
H -1.552 0.519 -1.941
H -0.258 2.150 -2.869

Saddle point (Å), 26 kcal/mol above the start
C 0.378 -1.069 1.896
C 0.620 0.272 1.653
C -0.371 0.911 0.733
C -0.112 -0.055 -0.398
C 0.457 -1.214 0.025
S 1.116 -2.606 -0.484
C -0.425 0.235 -1.828
O -0.102 1.603 -2.063
H 1.151 -1.690 2.327
H -0.638 -1.415 2.034
H 1.610 0.692 1.753
H -1.395 0.879 1.114
H -0.123 1.933 0.457
H 0.155 -0.431 -2.469
H -1.490 0.063 -2.023
H -0.306 1.803 -2.977

Product (Å), 1 kcal/mol from the start
C 0.306 -1.082 1.636
C 0.398 0.358 1.127
C -0.945 0.773 0.665
C -0.122 -0.095 -0.269
C -0.093 -1.483 0.216
S -0.127 -2.898 -0.563
C 0.235 0.331 -1.655
O 0.468 1.732 -1.634
H 1.255 -1.541 1.902
H -0.426 -1.264 2.422
H 1.203 1.052 1.303
H -1.826 0.361 1.138
H -1.029 1.787 0.302
H 1.125 -0.214 -1.982
H -0.584 0.079 -2.335
H 0.684 2.013 -2.524

Changing bonds at start, saddle and product (Å; atoms numbered as listed): C1-C5 3.71, 1.88, 1.53; C2-C4 2.52, 2.20, 1.56


C[C@@H]1C=C[C@@H]1C#CN=C(S)S → C[C@@H]1C=C[C@@H]1C=C=NC(=S)S ([1,5] hydrogen shift)

Start (Å)
C -1.292 -0.952 -1.374
C -1.734 0.489 -1.234
C -1.005 1.518 -2.073
C -0.514 2.192 -1.026
C -1.178 1.299 0.011
C -0.298 0.583 0.920
C 0.444 -0.027 1.658
N 1.225 -0.695 2.518
C 2.301 -1.252 2.092
S 3.333 -2.144 3.190
S 2.921 -1.238 0.448
H -0.206 -1.034 -1.322
H -1.714 -1.570 -0.582
H -1.616 -1.355 -2.334
H -2.821 0.560 -1.297
H -0.927 1.651 -3.142
H 0.114 3.063 -0.912
H -1.973 1.794 0.571
H 2.531 -1.922 4.239
H 1.918 -0.465 -0.007

Saddle point (Å), 19 kcal/mol above the start
C -1.105 -1.017 -1.525
C -1.561 0.417 -1.347
C -0.872 1.469 -2.189
C -0.348 2.125 -1.147
C -0.971 1.209 -0.110
C -0.054 0.479 0.781
C 0.250 0.014 1.921
N 0.981 -0.617 2.743
C 2.103 -1.183 2.253
S 3.104 -2.059 3.376
S 2.590 -1.091 0.651
H -0.018 -1.091 -1.502
H -1.505 -1.655 -0.737
H -1.449 -1.404 -2.484
H -2.652 0.475 -1.371
H -0.835 1.626 -3.258
H 0.277 2.999 -1.039
H -1.743 1.681 0.498
H 2.310 -1.829 4.432
H 1.012 -0.051 0.397

Product (Å), -8 kcal/mol from the start
C -0.490 -0.665 -2.124
C -1.367 0.180 -1.222
C -1.678 1.589 -1.681
C -1.066 2.181 -0.648
C -0.670 0.876 0.016
C 0.795 0.627 0.206
C 1.289 0.104 1.298
N 1.728 -0.318 2.367
C 1.970 -1.691 2.567
S 1.274 -2.309 4.039
S 2.862 -2.624 1.583
H 0.368 -0.095 -2.482
H -0.119 -1.543 -1.596
H -1.053 -1.002 -2.994
H -2.247 -0.389 -0.915
H -2.218 1.966 -2.538
H -0.919 3.210 -0.350
H -1.198 0.680 0.950
H 0.757 -1.144 4.454
H 1.494 0.868 -0.583

Changing bonds at start, saddle and product (Å; atoms numbered as listed): S11-H20 1.35, 1.91, 4.33; C6-H20 2.62, 1.25, 1.08